Computed reactions, easiest found (gas phase, electronic energies; products apart; closed-shell steps only; machine-learned potential, ±0.8 kcal/mol)

**C=N[C@@H](C)[C@](C)(CC)C(=C)C**
* C.C#C[C@@](C)(CC)[C@H](C)N=C, ΔE = +31.1 kcal/mol, barrier 120.0 kcal/mol